Calculated reactions (electronic energies, gas phase; relative to separate molecules)

# C=CC(=C)C.CC(=O)CCC(N)=O

| product | barrier (kJ/mol) | kind |
|---|---|---|
| C=CC(C)(C)CC(=O)CCC(N)=O | 230 ± 9 | addition |
| C=CC(C)CO/C(N)=C\CC(C)=O | 238 ± 4 | addition |